C=C/C=C/S with 6 partners: lowest computed barriers found (gas phase, electronic energies; reactants and products apart; ±0.5 kcal/mol)

| partner | products | barrier (kcal/mol) | reaction energy (kcal/mol) |
|---|---|---|---|
| hydroxyborane | OBCC/C=C/S | 17 | -29 |
| 1,3-butadiene | C/C=C/CC/C=C/C=S | 19 | -26 |
| methylamine | C=CCC=S.CN | 21 | 4 |
| formic acid | C=CC(C=S)C(O)O | 29 | 2 |
| acetic acid | CC(=O)OCC/C=C/S | 41 | -11 |
| hydrogen fluoride | C/C=C\C(F)S | 44 | -8 |